Loss of isocyanic acid, calculated (electronic energies, gas phase; products apart; closed-shell steps only; from a machine-learned potential, ±2 kJ/mol)

barrier, reaction energy in kJ/mol
C=CS(=O)(=O)CCC(N)=O>>C=CS(=O)(=O)CC.N=C=O  362  66
C=C=C(C)C(N)=O>>CC#CC.N=C=O  239  67
CC(C)C(C)(C)C(=N)O>>CC(C)C(C)C.N=C=O  347  17
C=C=C(C)C(N)=O>>C=C=CC.N=C=O  324  84